Calculated barriers (gas phase, electronic energies; from a machine-learned potential, ±0.8 kcal/mol)

# C[C@@H]1N[C@@H](Cl)OC(C)(C)[C@H]1O

| product | barrier (kcal/mol) |
|---|---|
| C[C@@H]1N=COC(C)(C)[C@H]1O.Cl | 18.3 |
| C=C[C@H](O)C(C)(C)O[C@@H](N)Cl | 86.0 |
| CC(C)O[C@H](Cl)N[C@@H](C)C=O | 96.1 |
| CCNC(Cl)OC(C)(C)C=O | 110.4 |